Calculated reaction path (gas phase, electronic energies; ±0.6 kcal/mol)

CSCCl.[CH2-]C#N → CSCCC#N.[Cl-] (substitution at carbon)

14
reactant, positions in Å
C -1.3 0.0 -0.4
Cl -2.2 0.5 -1.9
S -1.2 1.4 0.7
C 0.2 2.3 -0.1
H -1.9 -0.8 0.1
H -0.3 -0.3 -0.7
H 0.5 3.1 0.6
H 1.0 1.6 -0.3
H -0.2 2.7 -1.0
C 0.9 -2.4 0.9
C 1.5 -1.4 0.3
N 2.0 -0.5 -0.3
H 0.7 -2.3 2.0
H 1.0 -3.4 0.6

14
transition state, 9.5 kcal/mol above the reactant
C -1.0 -0.4 -0.3
Cl -2.4 0.3 -2.0
S -0.9 1.0 0.8
C 0.1 2.0 -0.3
H -1.6 -1.2 -0.0
H -0.2 -0.6 -1.0
H 0.3 3.0 0.3
H 1.1 1.6 -0.4
H -0.4 2.2 -1.2
C 0.6 -1.8 1.0
C 1.7 -1.1 0.7
N 2.6 -0.4 0.3
H 0.2 -1.7 2.0
H 0.6 -2.9 0.6

14
product, -51.2 kcal/mol relative to the reactant
C -0.8 -0.6 0.4
Cl -1.3 0.1 -2.9
S -0.7 0.9 1.3
C 0.0 2.0 0.0
H -1.7 -1.1 0.8
H -1.0 -0.4 -0.7
H -0.1 3.0 0.3
H 1.1 1.8 -0.1
H -0.5 1.8 -0.9
C 0.4 -1.6 0.5
C 1.7 -0.9 0.3
N 2.8 -0.5 0.1
H 0.5 -2.0 1.5
H 0.3 -2.4 -0.2

Changing bonds at start, saddle and product (Å; atoms numbered as listed): C1-Cl2 1.82, 2.21, 3.39; C1-C10 3.55, 2.53, 1.53


C=C[O-].COC(=O)CCl → C=CO.CO/C([O-])=C/Cl (hydrogen transfer between molecules)

17
reactant, positions in Å
C -0.3 -1.4 -1.4
Cl -0.8 -3.1 -1.5
C 0.7 -1.2 -0.3
O 1.0 -1.9 0.6
O 1.4 -0.0 -0.6
C 2.1 0.5 0.5
H -1.2 -0.7 -1.1
H 0.1 -1.1 -2.4
H 2.6 1.4 0.1
H 1.4 0.8 1.3
H 2.8 -0.2 0.8
C -1.4 0.9 1.4
C -1.9 1.3 0.2
O -2.3 0.6 -0.8
H -1.4 -0.2 1.6
H -1.1 1.6 2.1
H -1.8 2.4 0.0

17
transition state, 6.5 kcal/mol above the reactant
C -0.3 -1.3 -1.3
Cl -1.1 -2.9 -1.3
C 0.7 -1.1 -0.3
O 0.9 -1.7 0.7
O 1.5 -0.1 -0.7
C 2.4 0.4 0.4
H -1.3 -0.3 -1.0
H 0.0 -1.1 -2.3
H 2.9 1.2 0.0
H 1.7 0.7 1.2
H 3.0 -0.4 0.7
C -1.4 0.9 1.3
C -2.0 1.3 0.2
O -2.1 0.6 -0.9
H -1.0 -0.1 1.5
H -1.4 1.6 2.2
H -2.5 2.3 0.2

17
product, 3.9 kcal/mol relative to the reactant
C -0.2 -1.3 -1.3
Cl -1.2 -2.8 -1.1
C 0.8 -1.1 -0.4
O 0.9 -1.5 0.8
O 1.7 -0.1 -0.8
C 2.5 0.4 0.2
H -1.4 0.1 -1.0
H 0.0 -1.1 -2.4
H 3.1 1.2 -0.3
H 1.9 0.9 1.0
H 3.1 -0.3 0.7
C -1.6 0.7 1.5
C -2.2 1.2 0.4
O -2.0 0.8 -0.9
H -0.9 -0.2 1.4
H -1.8 1.1 2.4
H -2.9 2.0 0.5

Bond lengths, start to saddle to product (Å; atoms in order): C1-H7 1.11, 1.41, 1.85; H7-O14 1.82, 1.21, 1.01


BC(=C=CCl)C(O)SC → BC(/C=C/Cl)=C\O.C=S

17
reactant, positions in Å
B 0.4 -0.4 2.2
C -0.3 -0.5 0.8
C -0.0 -1.5 0.1
C 0.2 -2.5 -0.7
Cl 1.6 -2.6 -1.7
C -1.1 0.7 0.3
O -2.0 1.1 1.2
S 0.0 2.1 -0.1
C 0.7 1.5 -1.6
H 0.3 0.6 2.9
H 1.0 -1.3 2.7
H -0.4 -3.4 -0.7
H -1.6 0.4 -0.7
H -2.4 1.9 0.9
H 1.5 2.2 -2.0
H 1.2 0.5 -1.5
H -0.0 1.3 -2.4

17
transition state, 31.7 kcal/mol above the reactant
B 0.2 -0.5 2.2
C -0.3 -0.3 0.7
C 0.4 -0.9 -0.3
C 0.6 -2.2 -0.8
Cl 1.7 -2.5 -2.1
C -1.2 0.7 0.3
O -2.1 1.2 1.3
S 0.1 2.1 -0.1
C 0.7 1.4 -1.5
H -0.3 0.2 3.0
H 1.0 -1.3 2.4
H 0.1 -3.1 -0.4
H -1.7 0.5 -0.7
H -2.6 1.9 0.9
H 1.8 1.6 -1.7
H 0.8 -0.0 -1.0
H 0.1 1.2 -2.4

17
product, 2.2 kcal/mol relative to the reactant
B -1.0 -1.4 1.8
C -0.1 -0.9 0.7
C 0.5 -1.7 -0.4
C 0.3 -3.1 -0.4
Cl 1.1 -4.0 -1.7
C 0.2 0.5 0.5
O -0.3 1.4 1.3
S 0.7 4.0 -0.4
C -0.2 3.5 -1.7
H -1.4 -0.6 2.6
H -1.2 -2.5 1.9
H -0.2 -3.6 0.3
H 0.8 0.8 -0.3
H 0.0 2.3 1.0
H -0.2 4.0 -2.6
H 1.1 -1.3 -1.2
H -0.9 2.6 -1.6

Changing bonds at start, saddle and product (Å; atoms numbered as listed): C6-S8 1.83, 1.94, 3.71; C9-H16 1.09, 1.49, 4.94; C3-H16 2.85, 1.25, 1.09